[R]C(CO)CO (loss of water): calculated barriers against R (gas phase, electronic energies; products apart; closed-shell steps only; lowest routes found; machine-learned potential)

R = methoxymethyl: COCC(CO)CO → C=C(CO)COC.O

| R | barrier (kcal/mol) | reaction energy (kcal/mol) |
|---|---|---|
| methylsulfonyl | 60.0 ± 0.6 | 16.6 ± 0.6 |
| carboxy | 61.3 ± 0.3 | 10.3 ± 0.3 |
| silyl | 63.6 ± 0.4 | 11.7 ± 0.4 |
| cyano | 66.4 ± 0.5 | 11.9 ± 0.5 |
| dimethylphosphino | 67.0 ± 0.6 | 11.7 ± 0.6 |
| propynyl | 67.8 ± 0.3 | 10.3 ± 0.3 |
| methylthio | 68.0 ± 0.5 | 10.7 ± 0.5 |
| fluoromethyl | 68.2 ± 0.5 | 12.3 ± 0.5 |
| acetyl | 68.6 ± 0.3 | 12.8 ± 0.3 |
| difluoromethyl | 69.2 ± 0.6 | 14.0 ± 0.6 |
| trifluoromethyl | 69.3 ± 0.6 | 14.7 ± 0.6 |
| methoxymethyl | 69.3 ± 0.3 | 12.4 ± 0.3 |
| 2-oxopropyl | 69.7 ± 0.4 | 11.8 ± 0.4 |
| 4-cyanophenyl | 71.5 ± 0.9 | 10.7 ± 0.9 |
| isopropyl | 71.8 ± 0.3 | 11.1 ± 0.3 |
| 4-chlorophenyl | 72.0 ± 0.8 | 10.5 ± 0.8 |
| phenyl | 72.3 ± 0.4 | 10.8 ± 0.4 |
| allyl | 72.7 ± 0.3 | 12.0 ± 0.3 |
| cyclopropyl | 72.8 ± 0.3 | 12.4 ± 0.3 |
| methyl | 73.3 ± 0.2 | 11.7 ± 0.2 |
| ethyl | 73.3 ± 0.3 | 11.4 ± 0.3 |
| acetoxy | 73.7 ± 0.4 | 14.3 ± 0.4 |
| chloro | 73.7 ± 0.4 | 14.0 ± 0.4 |
| aminomethyl | 75.5 ± 0.5 | 11.6 ± 0.5 |
| methoxy | 76.5 ± 0.3 | 7.8 ± 0.3 |
| amino | 77.1 ± 0.4 | 7.9 ± 0.4 |